Isomers by computed energy, kJ/mol (gas phase, electronic energies; best shapes found; from a machine-learned potential)

| isomer | energy |
|---|---|
| CC1C=COC1(C)C | 0 |
| CC(C)(C)/C=C\C=O | 30 ± 1 |
| C=CC(C)(C)CC=O | 34 ± 1 |
| CC1(C)CC1CC=O | 49 ± 1 |
| CC1(C)CC1/C=C\O | 73 ± 1 |
| CO/C=C\C=C(C)C | 83 ± 1 |
| CC(C)(C)C=C=CO | 111 ± 1 |

---

| isomer | energy |
|---|---|
| CC1=C(Cl)CS1 | 0 |
| C=C(Cl)C(C)=S | 4 ± 2 |
| C=C(S)C(=C)Cl | 19 ± 2 |
| C/C(Cl)=C1\CS1 | 35 ± 2 |
| C=C1SC1(C)Cl | 40 ± 2 |
| C[C@]12C[C@]1(Cl)S2 | 116 ± 2 |

---

| isomer | energy |
|---|---|
| CC1CC(O)=CB1Br | 0 |
| C=C/C(O)=C\B(C)Br | 73 ± 2 |
| CB1C=C(O)CC1Br | 87 ± 2 |
| CB(C=C=O)C(C)Br | 103 ± 2 |
| CB1CC=C(O)C1Br | 133 ± 2 |

---

| isomer | energy |
|---|---|
| C=NN1OC(=O)CC1C | 0 |
| C=[N+]=NC(C)CC(=O)[O-] | 95 ± 3 |
| C=NN1OC(O)=CC1C | 110 ± 3 |

---

| isomer | energy |
|---|---|
| CC(F)C(=N)N | 0 |
| CC(N)C(=N)F | 14 ± 2 |
| C[C@H]1N[C@]1(N)F | 89 ± 2 |

---

| isomer | energy |
|---|---|
| C1=C(C2=NOS2)CCCS1 | 0 |
| O=NC(=S)C1=CSCCC1 | 4 ± 3 |
| C=CCC(C=S)C1=NOS1 | 96 ± 3 |

---

| isomer | energy |
|---|---|
| C/C=N/C(Br)=C/OCC | 0 |
| CCO[C@]1(Br)C=N[C@@H]1C | 32 ± 3 |
| CCO[C@H]1C(Br)=N[C@@H]1C | 34 ± 3 |
| CC[OH+]C1C(Br)=N[C-]1C | 383 ± 3 |

---

| isomer | energy |
|---|---|
| O=N[C@H]1CNO[C@@H]1Br | 0 |
| O/N=C(/Br)C1CNO1 | 42 ± 2 |
| O=N/C(Br)=C\CNO | 47 ± 2 |
| O=N[C@H](Br)[C@@H]1CNO1 | 97 ± 2 |

---

| isomer | energy |
|---|---|
| C/C=C\[C@H]1CC[C@@H](O)O1 | 0 |
| C=C/C=C/CC(O)CO | 60 ± 2 |
| C=C/C=C/OC(C)CO | 83 ± 2 |
| C/C=C\[C@H]1C[C@H](CO)O1 | 103 ± 2 |

---

| isomer | energy |
|---|---|
| CCP1CCC(C)C1 | 0 |
| CCC1CCP1CC | 69 ± 2 |
| C/C=C/P(CC)CC | 70 ± 2 |